Calculated relative energies of isomers, kcal/mol (gas phase, electronic energies; best shapes found)

| isomer | energy |
|---|---|
| CCCC(=O)N=C(C)C | 0 |
| CCCC1=NC(C)CO1 | 1 ± 1 |
| CCC/C=N/C(C)C=O | 19 ± 1 |
| C=CCOC(=N)CCC | 19 ± 1 |
| CCC=C=NC(C)CO | 34 ± 1 |
| CCCC#[N+][C-](C)CO | 55 ± 1 |

| isomer | energy |
|---|---|
| CC1CN=CNC1 | 0 |
| NCC1CC=NC1 | 7 ± 1 |
| C1N[C@@H]2C[C@H]1CN2 | 8 ± 1 |
| NCC1C=CNC1 | 13 ± 1 |
| C=NC1CCCN1 | 15 ± 1 |

| isomer | energy |
|---|---|
| CO[SiH2]CO/C(Cl)=N/CF | 0 |
| FCN1OC[SiH2]COC1Cl | 59 ± 1 |
| CON(CF)C1(Cl)OC[SiH2]1 | 76 ± 1 |

| isomer | energy |
|---|---|
| O/N=C\COP | 0 |
| CCOPN=O | 7 ± 2 |
| [O-]/[NH+]=C/COP | 13 ± 1 |
| O=NCCOP | 16 ± 1 |
| [O-][N+]1=[PH2]OCC1 | 36 ± 2 |

| isomer | energy |
|---|---|
| O=C(S)COCS | 0 |
| OC1(S)COCS1 | 1 ± 1 |
| OC(=S)COCS | 4 ± 1 |

| isomer | energy |
|---|---|
| CCNC(=S)C(C)=O | 0 |
| CC/N=C(\S)C(C)=O | 11 ± 1 |
| C=C(O)/C(S)=N/CC | 21 ± 1 |
| CC/N=C1\SC1(C)O | 29 ± 1 |